[R]C(=O)CC(=O)[O-] (dissociation): calculated barriers for 45 substituents R (electronic energies, gas phase; products in contact; lowest routes found)

R = difluoromethyl: O=C([O-])CC(=O)C(F)F → C=C([O-])C(F)F.O=C=O

| R | barrier (kcal/mol) | reaction energy (kcal/mol) |
|---|---|---|
| difluoromethyl | 15.1 ± 0.6 | +10.2 ± 0.6 |
| hydroxymethyl | 15.6 ± 0.3 | +12.4 ± 0.3 |
| propargyl | 18.2 ± 0.4 | +14.4 ± 0.4 |
| methoxycarbonyl | 15.3 ± 0.4 | +8.6 ± 0.4 |
| fluoromethyl | 18.4 ± 0.6 | +14.0 ± 0.6 |
| trifluoromethyl | 10.4 ± 0.7 | +3.5 ± 0.7 |
| formyl | 15.4 ± 0.3 | +9.1 ± 0.3 |
| methylthio | 14.9 ± 0.6 | +12.0 ± 0.6 |
| 4-methoxyphenyl | 16.9 ± 0.6 | +16.3 ± 0.6 |
| carbamoyl | 22.0 ± 0.6 | +17.9 ± 0.6 |
| dihydroxyboryl | 23.1 ± 0.6 | +21.9 ± 0.6 |
| phenoxy | 17.9 ± 0.5 | +17.1 ± 0.5 |
| 4-cyanophenyl | 12.9 ± 1.0 | +8.4 ± 1.0 |
| trifluoromethoxy | 12.5 ± 0.8 | +10.4 ± 0.8 |
| 2-oxopropyl | 18.4 ± 0.4 | +17.9 ± 0.4 |
| cyclobutyl | 20.3 ± 0.4 | +16.5 ± 0.4 |
| cyano | 8.3 ± 0.6 | +4.5 ± 0.6 |
| tert-butyl | 18.5 ± 0.4 | +17.7 ± 0.4 |
| 4-pyridyl | 13.4 ± 0.8 | +8.9 ± 0.8 |
| propynyl | 14.5 ± 0.4 | +13.2 ± 0.4 |
| 4-fluorophenyl | 15.6 ± 0.9 | +14.6 ± 0.9 |
| methylsulfonyl | 8.3 ± 0.7 | +1.7 ± 0.7 |
| 2-furyl | 17.1 ± 0.5 | +16.4 ± 0.5 |
| chloromethyl | 17.0 ± 0.6 | +12.2 ± 0.6 |
| methylsulfinyl | 12.8 ± 0.6 | +9.4 ± 0.6 |
| carboxy | 14.1 ± 0.4 | +7.0 ± 0.4 |
| nitro | 7.8 ± 0.6 | +2.0 ± 0.6 |
| dimethylphosphino | 16.8 ± 0.6 | +15.3 ± 0.6 |
| 4-(trifluoromethyl)phenyl | 13.6 ± 1.1 | +9.4 ± 1.1 |
| carboxymethyl | 25.3 ± 0.4 | +20.1 ± 0.4 |
| allyl | 18.5 ± 0.4 | +15.2 ± 0.4 |
| 2-thienyl | 15.5 ± 0.8 | +14.2 ± 0.8 |
| acetoxy | 14.7 ± 0.4 | +13.1 ± 0.4 |
| acetyl | 16.4 ± 0.4 | +10.9 ± 0.4 |
| cyanomethyl | 16.3 ± 0.6 | +12.7 ± 0.6 |
| oxiranyl | 17.6 ± 0.4 | +13.4 ± 0.4 |
| 4-aminophenyl | 17.2 ± 0.9 | +16.6 ± 0.9 |
| 4-methylphenyl | 16.1 ± 0.5 | +15.3 ± 0.5 |
| vinyl | 18.6 ± 0.3 | +14.0 ± 0.3 |
| cyclopropyl | 18.4 ± 0.4 | +15.3 ± 0.4 |
| isopropyl | 19.6 ± 0.4 | +15.3 ± 0.4 |
| isopropenyl | 17.1 ± 0.4 | +13.0 ± 0.4 |
| fluoro | 16.0 ± 0.5 | +15.7 ± 0.5 |
| ethynyl | 12.8 ± 0.3 | +11.2 ± 0.3 |
| methoxymethyl | 20.0 ± 0.4 | +15.4 ± 0.4 |